Calculated reactions, lowest barriers found (gas phase, electronic energies; products apart; closed-shell steps only; ±2 kJ/mol)

{
  "reactant": "CN(C)CCCBr",
  "reactions_kj_mol": [
    {
      "product": "Br.C=CCN(C)C",
      "reaction_energy": 92,
      "barrier": 246,
      "type": "loss of hydrogen bromide"
    }
  ]
}